Calculated reaction path (gas phase, electronic energies; machine-learned potential, ±0.6 kcal/mol)

C=C1N=COCCC1C → C[C@@H]1CCO[C@@H]2CC1=N2 (ring closure (ring of 4))

Start (Å)
C -2.096 -0.316 -1.055
C -1.054 0.293 -0.476
N -1.339 1.421 0.321
C -0.887 1.648 1.480
O -0.025 0.953 2.265
C 1.165 0.405 1.692
C 0.961 -0.660 0.643
C 0.379 -0.135 -0.668
C 0.560 -1.165 -1.775
H -3.095 0.061 -0.894
H -1.967 -1.191 -1.670
H -1.272 2.503 2.024
H 1.751 1.229 1.273
H 1.704 0.002 2.545
H 1.945 -1.093 0.442
H 0.328 -1.459 1.037
H 0.941 0.766 -0.942
H 1.622 -1.355 -1.931
H 0.089 -2.111 -1.511
H 0.133 -0.820 -2.715

Saddle point (Å), 53 kcal/mol above the start
C -1.846 -0.160 -0.075
C -0.711 0.572 -0.483
N -0.724 1.789 0.121
C -1.212 1.228 1.273
O -0.346 0.550 2.095
C 0.979 0.347 1.579
C 1.105 -0.613 0.392
C 0.575 -0.030 -0.938
C 0.472 -1.080 -2.029
H -2.800 0.336 -0.154
H -1.872 -1.246 -0.058
H -1.992 1.674 1.888
H 1.389 1.320 1.300
H 1.527 -0.050 2.429
H 2.163 -0.865 0.289
H 0.571 -1.539 0.614
H 1.228 0.793 -1.239
H 1.445 -1.530 -2.223
H -0.212 -1.876 -1.736
H 0.105 -0.646 -2.957

Product (Å), 33 kcal/mol from the start
C -1.770 -0.038 0.216
C -0.633 0.648 -0.498
N -0.625 1.781 0.151
C -1.354 1.056 1.228
O -0.376 0.515 2.109
C 0.942 0.306 1.563
C 1.095 -0.606 0.326
C 0.598 0.015 -1.020
C 0.423 -1.026 -2.107
H -2.726 0.152 -0.263
H -1.684 -1.072 0.542
H -2.073 1.593 1.843
H 1.395 1.274 1.344
H 1.478 -0.152 2.391
H 2.156 -0.841 0.233
H 0.570 -1.548 0.496
H 1.293 0.803 -1.316
H 1.365 -1.533 -2.313
H -0.302 -1.781 -1.799
H 0.071 -0.574 -3.033

Bond lengths, start to saddle to product (Å; atoms in order): C1–C4 3.43, 2.04, 1.55